Calculated relative energies of isomers, kJ/mol (electronic energies, gas phase; best shapes found)

C=C/C=C\C#N  0
C=C/C=C/C#N  1 ± 2
N#C[C@H]1[C@H]2C[C@@H]12  123 ± 2

---

CC(=O)O/C(C)=C/C=[SH+]  0
CC(=O)/[O+]=C(\C)C1CS1  44 ± 3
C=C(OC(C)=[OH+])C1CS1  57 ± 3
C=[S+]/C=C(/C)OC(C)=O  64 ± 3

---

O=C=N/C=C\Cl  0
Clc1ncco1  12 ± 2
O=C(Cl)N1C=C1  275 ± 2

---

O=C1CC=N[NH+]([Al-]([Cl])([Cl])[Cl])C1  0
CC(=O)CC=[N+]=[N][Al-]([Cl])([Cl])[Cl]  97 ± 3
C=C/N=[N+](\C(C)=O)[Al-]([Cl])([Cl])[Cl]  104 ± 3
CC(=O)CC1N=[N][Al-]([Cl])([Cl])[Cl+]1  212 ± 3
CC(=O)C/C=N/[N](Cl)[Al]([Cl])[Cl]  288 ± 3

---

CC1(CO)CBSS1  0
C[C@@]1(CO)SB[C@@H]1S  85 ± 2
CC1(O)CS[S+]2[BH2-]C21  118 ± 2
CC1(CO)S[S+]2[BH2-]C21  165 ± 2
C/C(=C\O)C1[BH2-][S+]1S  176 ± 2

---

C=CC(=O)C(C)(C)C=C  0
C=CC(=O)[C@@]1(C)C[C@H]1C  13 ± 2
C=CC/C(C)=C(\O)C=C  34 ± 2